Computed barriers and reaction energies (electronic energies, gas phase; products apart; ±0.6 kcal/mol)

CC1=C2[S:1][O:2][N:3](C)[N:4]12>>CC1=[N:4]C1=[S:1].C[N:3]=[O:2]
broken S1-O2, N3-N4
ΔE -39.0 kcal/mol   Ea = 6.6 kcal/mol